Isomers by computed energy, eV (electronic energies, gas phase; best shapes found; machine-learned potential)

isomer,energy
CCC(=O)C/C(C)=C\N,0.00
CC1=CNOC(C)(C)C1,1.50 ± 0.03
CC(=C=[NH2+])CC(C)(C)[O-],3.54 ± 0.03

---

isomer,energy
CC1=C(S)C=NCC1,0.00
C=C1CCNC=C1S,0.02 ± 0.02
C=C1CCN[C@H]2S[C@@H]12,0.26 ± 0.02
C=C1CCNCC1=S,0.37 ± 0.02
CC1=C([S-])C=[NH+]CC1,0.69 ± 0.02
C=N/C=C(/S)C(=C)C,1.05 ± 0.02

---

isomer,energy
CCC(C)(N)CC=N,0.00
CCC(C)(N)/C=C/N,0.06 ± 0.02
CC[C@]1(C)C[C@H](N)N1,0.24 ± 0.02
CCC(C)(N)/[C-]=C/[NH3+],3.01 ± 0.02

---

isomer,energy
O[C@H]1C(Cl)(Cl)NCO[C@]1(F)P,0.00
C=NC(Cl)(Cl)[C@H](O)[C@@](O)(F)P,0.61 ± 0.03
OCNC(Cl)(Cl)C(O)C(F)=P,0.77 ± 0.03

---

isomer,energy
C=C/C(Cl)=C(\O)CS,0.00
OCC=C=C(Cl)CS,0.98 ± 0.02
OC(Cl)(CS)C1=CC1,1.54 ± 0.02

---

isomer,energy
C=C(Cl)C[C@H]1C[C@@H]2C[C@H]1C2,0.00
C=C/C=C/CCCC(=C)Cl,0.11 ± 0.03
C=C(Cl)CCCC1C=CC1,0.64 ± 0.03

---

isomer,energy
C/C(CCO)=[O+]\CO,0.00
COC/[O+]=C/CCO,0.81 ± 0.01
C=[O+]COCCCO,1.22 ± 0.01

---

isomer,energy
CCC1=NOCNC1C,0.00
CCC(=N/O)/C(C)=N/C,0.25 ± 0.03
CC/C(=N/OC)C(C)=N,0.41 ± 0.03
CC/C(N=O)=C(\C)NC,0.54 ± 0.03

---

isomer,energy
C/N=C1/[C@H](O)[C@H](C)SS[C@H]1C,0.00
C/N=C1\[C@@H](C)SS[C@@H](C)[C@H]1O,0.03 ± 0.03
C/N=C(\C(C)=S)[C@H](O)[C@H](C)S,0.83 ± 0.03
C=N[C@]1([C@H](O)[C@H](C)S)S[C@H]1C,0.89 ± 0.03
C=N/C(=C(/C)S)[C@H](O)[C@H](C)S,1.04 ± 0.03
C/N=C1/[C@@H]([C@H](C)S)O[C@]1(C)S,1.17 ± 0.03
CN[C@@]1(C(C)=S)O[C@@H]1[C@H](C)S,1.52 ± 0.03

---

isomer,energy
C=C1[SiH2][C@H](C)C[C@@H]1C,0.00
C[C@H]1C[C@@H](C)[Si@H]2C[C@@H]12,0.40 ± 0.02
C[C@H]1C[C@@H](C)[Si@@H]2C[C@H]12,0.54 ± 0.02
C#C[C@@H](C)C[C@@H](C)[SiH3],1.48 ± 0.02